Calculated reactions, lowest barriers found (gas phase, no zero-point energy; products apart; closed-shell steps only; ±0.6 kcal/mol)

CC1N=C(OCF)CO1
→ C=C/N=C(\CO)OCF: energy change 18 kcal/mol; activation energy 63 kcal/mol
→ C/C=N/C(C=O)OCF: energy change 15 kcal/mol; activation energy 68 kcal/mol
→ C.FCOc1cocn1: energy change 12 kcal/mol; activation energy 78 kcal/mol